Lowest calculated barriers found (electronic energies, gas phase; reactants and products apart; machine-learned potential, ±0.6 kcal/mol)

product, barrier, reaction energy (kcal/mol)

CS[C@@H]1C=C(O)[C@@H](Cl)C1
CSC1=CC(O)=CC1.Cl	45	13  (loss of hydrogen chloride)
CS.OC1=C(Cl)CC=C1	47	21  (loss of methanethiol)
CSC1C=CC(O)=C1.Cl	50	17  (loss of hydrogen chloride)
C=S.O[C@@H]1C=CC[C@@H]1Cl	52	32
CS.O=C1C=CCC1Cl	66	13  (loss of methanethiol)
CS[C@@H]1CC(=O)[C@@H](Cl)C1	70	-7  ([1,3] hydrogen shift)
CSC(C=C=O)CCCl	91	13

CNC(=O)NC.Cc1c[nH]nc1Cl
CNC(=O)NC.Cc1cn[nH]c1Cl	28	2  (hydrogen shift, carried by another molecule)
CNC(=O)N(C)[C@@H]1NN=C(Cl)[C@H]1C	65	5  (addition)

CC(C)([SiH3])S.NCC(S)CN
CC(C)(S)[SiH2]SC(CN)CN.[H][H]	50	-10
CC(C)(S)[SiH2]N.CC(S)CN	79	-31

CCC(C)(S)C(=N)N
CCC(C)([S-])C(N)=[NH2+]	15	11  ([1,4] hydrogen shift)
CCC(C)(S)C#N.N	65	10  (loss of ammonia)
CCC1(C)SC1(N)N	68	9
CCC(C)S.N=C=N	99	22